Computed reactions and their energies (electronic energies, gas phase; reactants and products apart; closed-shell steps only)

From CCC1(O)NSC1(O)O

| product | reaction energy (kcal/mol) |
|---|---|
| CCC(O)(NS)C(=O)O | -19.2 ± 0.6 |
| CCC(=O)C(O)(O)SN | -11.4 ± 0.6 |
| CC/C([NH+]=S)=C(\[O-])O.O | -10.0 ± 0.7 |
| CCC1(O)NSC1=O.O | 1.9 ± 0.6 |
| CCC(=N)O.OC(O)=S | -18.9 ± 0.6 |

From CBCC(C)C.CC(C)=NO

| product | reaction energy (kcal/mol) |
|---|---|
| CBO.CC(C)=NCC(C)C | -62.6 ± 0.8 |

From PN1CN=C(C=S)OC1

| product | reaction energy (kcal/mol) |
|---|---|
| C=NC(=O)C=S.C=NP | 31.9 ± 0.6 |
| PN1C=N/C(=C\S)OC1 | -7.2 ± 0.7 |
| C=O.P=NC/N=C/C=S | 38.3 ± 0.7 |
| O=CN(P)CN=C=CS | 0.6 ± 0.6 |
| PN1CNC(=C=S)OC1 | 21.1 ± 0.6 |

From COC1(C(=O)O)CO1

| product | reaction energy (kcal/mol) |
|---|---|
| COC(=O)CC(=O)O | -45.2 ± 0.3 |
| COCC(=O)C(=O)O | -16.7 ± 0.3 |
| COC1CO1.O=C=O | -7.3 ± 0.3 |
| C=O.OC(O)=C1CO1 | 54.2 ± 0.3 |

From CCC/C(=C/Cl)CSCC

| product | reaction energy (kcal/mol) |
|---|---|
| C=C(CCl)CCC.CC=S | 22.8 ± 0.7 |
| CCSC[C@]1(CCl)C[C@@H]1C | 6.3 ± 0.7 |
| C=C.CCSC/C(C)=C\Cl | 25.0 ± 0.7 |

From COCOC#CCCC(C)C

| product | reaction energy (kcal/mol) |
|---|---|
| C=O.CC(=C=O)CCC(C)C | -24.1 ± 0.4 |
| C=O.COC#CCCC(C)C | 15.5 ± 0.4 |

From CCC1(C)NC[SiH2]1

| product | reaction energy (kcal/mol) |
|---|---|
| CC/C(C)=[NH+]/C[SiH2-] | 32.8 ± 0.5 |
| CC/C(C)=[NH+]\C[SiH2-] | 33.5 ± 0.5 |
| CCC1(C)[NH2+]C[SiH-]1 | 29.9 ± 0.5 |
| C=C(CC)[SiH2]CN | -6.7 ± 0.5 |
| C.CCC1=NC[SiH2]1 | 10.8 ± 0.5 |

From BCCC/C=C(\C=C)C[SiH3]

| product | reaction energy (kcal/mol) |
|---|---|
| BCCCCC1(C=C)C[SiH2]1 | 19.2 ± 0.7 |

From PC1(Cl)CNBCO1

| product | reaction energy (kcal/mol) |
|---|---|
| Cl.P=C1CNBCO1 | 17.1 ± 0.6 |
| Cl.PC1=CNBCO1 | 14.2 ± 0.6 |
| OCBNCC(=P)Cl | 14.6 ± 0.6 |
| OCBN/C=C(/P)Cl | 5.0 ± 0.6 |

From CCCC1(C)CCCCC1

| product | reaction energy (kcal/mol) |
|---|---|
| C=C(CCC)CCCCC | 20.2 ± 0.4 |

From NC[C@]1(F)C[C@H]1N

| product | reaction energy (kcal/mol) |
|---|---|
| CC(F)(C=N)CN | -16.6 ± 0.5 |
| C/C(N)=C(/F)CN | -14.8 ± 0.5 |
| F.N/C=C1\CC1N | 18.8 ± 0.5 |
| F.NCC1=CC1N | 34.1 ± 0.5 |

From N=C1CC(O)O1.O=C1[C@H]2[C@@H](S)[C@@H]12

| product | reaction energy (kcal/mol) |
|---|---|
| N=C1C[C@H](OC(=O)[C@@H]2C[C@@H]2S)O1 | -53.7 ± 0.8 |